Computed reactions and their energies (electronic energies, gas phase; products apart; ±0.7 kcal/mol)

Reactions of CNCC1=C(N)OCCO1

| product | reaction energy (kcal/mol) |
|---|---|
| C=C.CNCC(=O)C(N)=O | -8.2 |
| CNCC(=C=N)OCCO | +27.8 |